Cycloaddition, calculated (gas phase, electronic energies; relative to separate molecules; ±1 kcal/mol)

(reaction energy; kcal/mol)
- Clc1ccc(C2=CCC2)cc1.O=[O+][O-] → ClC1=C[C@@H]2OOO[C@]2(C2=CCC2)C=C1: -19.5
- C1=C(c2ccccc2)CC1.O=[O+][O-] → C1=C[C@@H]2OOO[C@@H]2C(C2=CCC2)=C1: -24.7
- C1=C(c2ccccc2)CC1.O=[O+][O-] → C1=C[C@@H]2OOO[C@@H]2C=C1C1=CCC1: -23.3
- C#[N+][O-].Clc1ccc(C2=CCC2)cc1 → ClC1=C[C@@H]2C=NO[C@]2(C2=CCC2)C=C1: -8.6
- C#[N+][O-].Cc1ccc(C2=CCC2)cc1 → CC1=C[C@@H]2ON=C[C@]2(C2=CCC2)C=C1: -8.9
- C=[N+](C)[O-].Clc1ccc(C2=CCC2)cc1 → CN1C[C@@H]2C(C3=CCC3)=CC=C(Cl)[C@@H]2O1: -1.0